Calculated reaction energies (gas phase, no zero-point energy; relative to separate molecules; products apart, ions in contact; ±0.7 kcal/mol)

{
  "reactant": "CC(O)(O)CO.N#CC1CCS1",
  "reactions_kcal_mol": [
    {
      "product": "CC(O)(O)COC(=N)C1CCS1",
      "reaction_energy": -12.0,
      "type": "addition"
    }
  ]
}

---

{
  "reactant": "C=C1NCO[Si@@H](C)[C@@H]1CC",
  "reactions_kcal_mol": [
    {
      "product": "C=NC(=C)[C@@H](CC)[Si@H](C)O",
      "reaction_energy": 4.2
    },
    {
      "product": "C=C.CC1=C[SiH](C)OCN1",
      "reaction_energy": 19.3,
      "type": "loss of ethylene"
    },
    {
      "product": "C=[N+]=C(CCC)C[SiH](C)[O-]",
      "reaction_energy": 33.5
    }
  ]
}

---

{
  "reactant": "CC1(C)NC[C@@H]1[C@@](C)(Cl)Br",
  "reactions_kcal_mol": [
    {
      "product": "CC(C)=[NH+]C/C=C(/C)Cl.[Br-]",
      "reaction_energy": -7.1,
      "type": "loss of bromide"
    },
    {
      "product": "Br.C/C(Cl)=C1/CNC1(C)C",
      "reaction_energy": 16.5,
      "type": "loss of hydrogen bromide"
    },
    {
      "product": "CC1(C)NC[C@@](C)(Cl)[C@@H]1Br",
      "reaction_energy": -22.2
    },
    {
      "product": "C/C(Br)=C1\\CNC1(C)C.Cl",
      "reaction_energy": 14.7,
      "type": "loss of hydrogen chloride"
    },
    {
      "product": "C=CC(C)(Cl)Br.CC(C)=N",
      "reaction_energy": 9.6,
      "type": "retro-[2+2] cycloaddition"
    }
  ]
}

---

{
  "reactant": "C/C(C#N)=C/OPO",
  "reactions_kcal_mol": [
    {
      "product": "CC(C#N)C=O.O=P",
      "reaction_energy": 35.8
    },
    {
      "product": "CC(=C=NPO)C=O",
      "reaction_energy": 16.7,
      "type": "[1,5] shift of a group"
    },
    {
      "product": "C/C(C#N)=C/O.O=P",
      "reaction_energy": 35.9
    },
    {
      "product": "CC1=COP(O)N[C]1",
      "reaction_energy": 16.4
    }
  ]
}

---

{
  "reactant": "CC/N=c1/o[nH]oc(=S)c1=O",
  "reactions_kcal_mol": [
    {
      "product": "C/C=N/C1=C(O)C(=S)ONO1",
      "reaction_energy": -6.1,
      "type": "[1,5] hydrogen shift"
    },
    {
      "product": "CC/N=C(/ON=O)C(O)=C=S",
      "reaction_energy": 8.0
    },
    {
      "product": "CC/N=C1/OC(=S)C1=O.N=O",
      "reaction_energy": 11.1
    },
    {
      "product": "CCN1C(=O)C(=O)C1=S.N=O",
      "reaction_energy": -14.6
    }
  ]
}

---

{
  "reactant": "N=CC1COCNC1=O",
  "reactions_kcal_mol": [
    {
      "product": "C#N.OC1=CCOCN1",
      "reaction_energy": 28.9,
      "type": "loss of hydrogen cyanide"
    },
    {
      "product": "N=CC1COCN=C1O",
      "reaction_energy": 8.4,
      "type": "[1,3] hydrogen shift"
    },
    {
      "product": "N=CC1=C(O)NCOC1",
      "reaction_energy": 5.8,
      "type": "[1,3] hydrogen shift"
    },
    {
      "product": "C=C(C=N)C(=O)NCO",
      "reaction_energy": 4.4
    },
    {
      "product": "O[C@@]12N=C[C@@H]1COCN2",
      "reaction_energy": 27.8
    },
    {
      "product": "N/C=C\\COCN=C=O",
      "reaction_energy": 11.8
    },
    {
      "product": "C=NC(=O)C(C=N)CO",
      "reaction_energy": 16.7
    },
    {
      "product": "C#N.O=C1CCOCN1",
      "reaction_energy": 9.5,
      "type": "loss of hydrogen cyanide"
    },
    {
      "product": "N=CCCOCN=C=O",
      "reaction_energy": 12.4
    }
  ]
}

---

{
  "reactant": "CC[C@@]1(Br)N[C@@]1(C)Br",
  "reactions_kcal_mol": [
    {
      "product": "Br.CCC1=NC1(C)Br",
      "reaction_energy": 20.4,
      "type": "loss of hydrogen bromide"
    },
    {
      "product": "Br.CCC1(Br)N=C1C",
      "reaction_energy": 20.1,
      "type": "loss of hydrogen bromide"
    },
    {
      "product": "CCC(Br)(Br)C(C)=N",
      "reaction_energy": -13.6
    }
  ]
}

---

{
  "reactant": "[BH3-][N+]#C/C=C\\CC#C",
  "reactions_kcal_mol": [
    {
      "product": "C#CC/C=C\\C1=[NH+][BH2-]1",
      "reaction_energy": 8.3
    }
  ]
}

---

{
  "reactant": "CC1CC=C1F.FN1OSOC2=C1ON2",
  "reactions_kcal_mol": [
    {
      "product": "C[C@@H]1C[C@@H]([C@@]23ON=C2OSON3F)[C@@H]1F",
      "reaction_energy": -58.8,
      "type": "addition"
    }
  ]
}

---

{
  "reactant": "C=C(C)N(C)C(=O)CC=O",
  "reactions_kcal_mol": [
    {
      "product": "CC(C)=[N+](C)C(=O)/C=C\\[O-]",
      "reaction_energy": 11.0,
      "type": "[1,5] hydrogen shift"
    },
    {
      "product": "CC(C)=[N+](C)C(=O)/C=C/[O-]",
      "reaction_energy": 18.1,
      "type": "[1,5] hydrogen shift"
    },
    {
      "product": "CC1COC=CC(=O)N1C",
      "reaction_energy": -4.3
    },
    {
      "product": "C/N=C(\\O)CC=O.C=C=C",
      "reaction_energy": 45.1
    },
    {
      "product": "C=C([CH2-])[NH+](C)C(=O)CC=O",
      "reaction_energy": 67.2,
      "type": "[1,3] hydrogen shift"
    }
  ]
}

---

{
  "reactant": "C=CC(Cl)(OC)OC",
  "reactions_kcal_mol": [
    {
      "product": "COC(=CCCl)OC",
      "reaction_energy": 1.5,
      "type": "[1,3] shift of a group"
    },
    {
      "product": "C=C=C(OC)OC.Cl",
      "reaction_energy": 36.0,
      "type": "loss of hydrogen chloride"
    },
    {
      "product": "C/C=C(/Cl)OC.C=O",
      "reaction_energy": 15.4,
      "type": "loss of formaldehyde"
    },
    {
      "product": "C=CC(=O)OC.CCl",
      "reaction_energy": -13.6,
      "type": "loss of chloromethane"
    },
    {
      "product": "C=CC(=O)Cl.COC",
      "reaction_energy": 3.2
    }
  ]
}

---

{
  "reactant": "C=CC(OC#N)C(F)(F)F",
  "reactions_kcal_mol": [
    {
      "product": "O=C=NC/C=C/C(F)(F)F",
      "reaction_energy": -29.2,
      "type": "[3,3] sigmatropic shift"
    },
    {
      "product": "O=C=NC/C=C\\C(F)(F)F",
      "reaction_energy": -26.1,
      "type": "[3,3] sigmatropic shift"
    },
    {
      "product": "C=C=CC(F)(F)F.N=C=O",
      "reaction_energy": -0.8,
      "type": "loss of isocyanic acid"
    },
    {
      "product": "O=C=N[C@@H]1C[C@H]1C(F)(F)F",
      "reaction_energy": -24.6
    },
    {
      "product": "C=CC(OC#N)=C(F)F.F",
      "reaction_energy": 30.6,
      "type": "loss of hydrogen fluoride"
    }
  ]
}